Calculated reactions, lowest barriers found (gas phase, no zero-point energy; relative to separate molecules; from a machine-learned potential, ±0.04 eV)

reactant: CCO.N=CCc1ccccc1
product: CCOC(N)Cc1ccccc1
reaction energy: -0.71 eV
barrier: 1.62 eV

reactant: CCO.N=CCc1ccccc1
product: CCOC1C=C(CC=N)C=CC1
reaction energy: 0.82 eV
barrier: 2.96 eV

reactant: CCO.N=CCc1ccccc1
product: CCOC1(CC=N)C=CC=CC1
reaction energy: 0.77 eV
barrier: 2.96 eV

reactant: CCO.N=CCc1ccccc1
product: CCO[C@H]1C=CC=C[C@@H]1CC=N
reaction energy: 0.87 eV
barrier: 3.06 eV